Reactions found by calculation (electronic energies, gas phase; products apart; machine-learned potential, ±0.6 kcal/mol)

reactant: C[C:1](C)([CH3:2])[O:3]C(C#N)=[O:4]
product: C[C:1](C)=[CH2:2].N#CC(=[O:3])[OH:4]
bonds: broken C1-O3, C2-H5; formed O4-H5
barrier: 41.7 kcal/mol
reaction energy: +19.6 kcal/mol

reactant: CC(C)(C)[O:1][C:2](=O)[C:3]#N
product: CC(C)(C)[O:1][C:3]#N.[O+]#[C-:2]
bonds: broken O1-C2, C2-C3; formed O1-C3
barrier: 78.0 kcal/mol
reaction energy: +17.4 kcal/mol

reactant: C[C:1](C)([CH3:2])[O:3][C:4](=O)C#N
product: C[C:1](C)=[O:3].N#C[C:4](=O)[CH3:2]
bonds: broken C1-C2, O3-C4; formed C2-C4
barrier: 89.7 kcal/mol
reaction energy: +18.2 kcal/mol

reactant: CC(C)(OC(=O)[C:2]#[N:3])[CH3:1]
product: CC1(C)OC(=O)[C:2](=[NH:3])[CH2:1]1
bonds: broken C1-H4; formed C1-C2, N3-H4
barrier: 92.6 kcal/mol
reaction energy: -9.1 kcal/mol